[R]C(CO)CO (loss of formaldehyde): computed barriers against R (gas phase, electronic energies; products apart; closed-shell steps only; lowest routes found)

R = ethyl: CCC(CO)CO → C=O.CCCCO

| R | barrier (kJ/mol) | reaction energy (kJ/mol) |
|---|---|---|
| propynyl | 394 ± 2 | +82 ± 1 |
| propargyl | 396 ± 1 | +84 ± 1 |
| ethyl | 397 ± 1 | +87 ± 1 |
| 2-oxopropyl | 406 ± 2 | +85 ± 2 |
| methylsulfonyl | 407 ± 3 | +88 ± 3 |